Computed reactions, easiest found (electronic energies, gas phase; products apart, ions in contact; closed-shell steps only; machine-learned potential)

Start: CC1=NSC(Br)O1
- CC1(Br)N=[S+][CH-]O1: energy change +114 ± 2 kJ/mol; barrier 123 ± 2 kJ/mol
- CC1N=[S+][C-](Br)O1: energy change +175 ± 2 kJ/mol; barrier 313 ± 2 kJ/mol
- C=C1NSC(Br)O1: energy change +103 ± 2 kJ/mol; barrier 330 ± 2 kJ/mol
Start: CPC1(C)CON=C=C1C
- C=O.CP/C(C)=C(\C)C#N: energy change -251 ± 3 kJ/mol; barrier 8 ± 3 kJ/mol
- C=O.CP/C(C)=C(/C)C#N: energy change -246 ± 3 kJ/mol; barrier 13 ± 3 kJ/mol
Start: C[C@@H]1C[C@H](CO)CN1C
- C=CCC(CO)CNC: energy change +73 ± 3 kJ/mol; barrier 302 ± 3 kJ/mol
- C=C1CC(C)N(C)C1.O: energy change +57 ± 3 kJ/mol; barrier 320 ± 3 kJ/mol
- C=O.CC1CCCN1C: energy change +96 ± 3 kJ/mol; barrier 397 ± 3 kJ/mol
- CC(C)N(C)C/C=C/O: energy change +87 ± 3 kJ/mol; barrier 436 ± 9 kJ/mol
Start: C#C[C@@H](C)P(N)[C@H](C)Cl
- C=C=CC.CC(Cl)P=N: energy change +134 ± 3 kJ/mol; barrier 175 ± 3 kJ/mol
- C#C[C@@H](C)[C@H](C)P(N)Cl: energy change -74 ± 3 kJ/mol; barrier 243 ± 3 kJ/mol
- C#CC(C)P(N)C=C.Cl: energy change +90 ± 3 kJ/mol; barrier 246 ± 3 kJ/mol
- C=C1C[C@H](Cl)P(N)[C@@H]1C: energy change -115 ± 3 kJ/mol; barrier 351 ± 9 kJ/mol
- C#C/C(C)=P/N.CCCl: energy change +98 ± 3 kJ/mol; barrier 371 ± 3 kJ/mol
Start: CCC/C=C/C(F)=S
- CCCC(F)C=C=S: energy change +47 ± 2 kJ/mol; barrier 256 ± 2 kJ/mol
- C=C.C=CCC(F)=S: energy change +135 ± 2 kJ/mol; barrier 258 ± 2 kJ/mol
- CCCC=C=C=S.F: energy change +137 ± 2 kJ/mol; barrier 277 ± 2 kJ/mol
- C[C@@H]1C[C@@H]1/C=C(\F)S: energy change +76 ± 2 kJ/mol; barrier 348 ± 2 kJ/mol
Start: C[C@@H]1CCN(O)[C@H]1F
- C[C@@H]1CC=N[C@H]1F.O: energy change -102 ± 2 kJ/mol; barrier 253 ± 2 kJ/mol
- CC1CCN=C1F.O: energy change -116 ± 2 kJ/mol; barrier 286 ± 2 kJ/mol
Start: CO[C@@]1(Cl)C(=S)C2=CO[C@H]21
- COC1(Cl)C=C(C=O)C1=S: energy change -195 ± 3 kJ/mol; barrier 63 ± 3 kJ/mol
Start: CCSC(Cl)/N=N/C
- CC=S.CN/N=C/Cl: energy change +88 ± 2 kJ/mol; barrier 158 ± 2 kJ/mol
- CC[S-].CN=[N+]=CCl: energy change +247 ± 9 kJ/mol; barrier 249 ± 9 kJ/mol
- CCS/C(Cl)=N\NC: energy change -15 ± 2 kJ/mol; barrier 256 ± 2 kJ/mol
- CCSN(C)/N=C\Cl: energy change +35 ± 2 kJ/mol; barrier 272 ± 2 kJ/mol
- C=NNC(Cl)SCC: energy change -9 ± 2 kJ/mol; barrier 284 ± 2 kJ/mol